Computed reactions, easiest found (electronic energies, gas phase; products apart, ions in contact; closed-shell steps only; machine-learned potential)

reaction, reaction energy, barrier (eV)
Cl/C([BH2-][O+]1C[C@H]1[C@H](Cl)Br)=C/CBr >> Cl/C(BOCCC(Cl)Br)=C/CBr  -2.56 ± 0.04  1.82 ± 0.04
Cl/C([BH2-][O+]1C[C@H]1[C@H](Cl)Br)=C/CBr >> Cl[C@H](Br)[C@@H]1C[C@@H](CBr)[C@@]2(Cl)[BH2-][O+]12  -1.21 ± 0.04  1.87 ± 0.04
Cl/C([BH2-][O+]1C[C@H]1[C@H](Cl)Br)=C/CBr >> C[C@H](OB/C(Cl)=C\CBr)[C@H](Cl)Br  -2.70 ± 0.04  1.88 ± 0.04
CC(=[NH2+])C/C(O)=N/[S-] >> C=C(N)C/C(O)=N/S  -0.96 ± 0.03  0.57 ± 0.02
CC(=[NH2+])C/C(O)=N/[S-] >> CC(=N)C/C(O)=N/S  -1.06 ± 0.03  0.85 ± 0.03
CC1=C[C@H]2NC[C@@H]12 >> CC1=CCNC=C1  -1.68 ± 0.02  1.53 ± 0.09
CC1=C[C@H]2NC[C@@H]12 >> C=NC1C=C(C)C1  -0.38 ± 0.02  2.48 ± 0.02
CC1=C[C@H]2NC[C@@H]12 >> C=N.CC1=CC=C1  2.11 ± 0.02  2.49 ± 0.03
CC1=C[C@H]2NC[C@@H]12 >> C[C@@H]1C=C[C@H]1C=N  -0.58 ± 0.02  2.51 ± 0.03
CC1=C[C@H]2NC[C@@H]12 >> CC1=C[C@H]2[C@@H]1N2C  0.86 ± 0.02  4.05 ± 0.09
C=CC(NC)C(=S)SC >> C=C[C@]1(NC)S[C@H]1SC  0.32 ± 0.03  2.15 ± 0.03
C=CC(NC)C(=S)SC >> C=C/C=C(\S)SC.C=N  1.01 ± 0.03  2.29 ± 0.03
C=CC(NC)C(=S)SC >> C/C=C/C(=S)SC.C=N  0.51 ± 0.03  2.33 ± 0.03
C=CC(NC)C(=S)SC >> C=C/C(NC)=C(\S)SC  0.19 ± 0.03  2.64 ± 0.03
C=CC(NC)C(=S)SC >> C#C.CN/C=C(/S)SC  1.88 ± 0.03  2.83 ± 0.03
C=CC(NC)C(=S)SC >> CNC1=C(SC)SCC1  -0.64 ± 0.03  3.10 ± 0.03
C=CC(NC)C(=S)SC >> C=C[C@H](N=C)[C@H](S)SC  0.41 ± 0.03  3.20 ± 0.03
C=C(C#CCO)NNC >> C=N.CC(=N)C#CCO  -0.33 ± 0.03  1.86 ± 0.03
C=C(C#CCO)NNC >> C=C([C-]=C=CO)[NH2+]NC  2.51 ± 0.03  2.86 ± 0.03
CCC(C)COCSN >> C=[O+]CC(C)CC.N[S-]  2.43 ± 0.09  2.55 ± 0.09
CCC(C)COCSN >> CCC(C)COC=S.N  -0.18 ± 0.03  2.64 ± 0.03
CCC(C)COCSN >> CCC(C)COSCN  0.15 ± 0.03  3.34 ± 0.03
CCC(C)COCSN >> CCC(C)C=O.CSN  0.22 ± 0.03  3.39 ± 0.03
CCC(C)COCSN >> CCC(C)C.NSC=O  -0.11 ± 0.03  4.06 ± 0.09